Ring opening: 16 computed examples (gas phase, electronic energies; closed-shell steps only)

reaction energy in kJ/mol
CCNC1=C(C)CO1 | C=C(C)C(=O)NCC | -173 ± 2
CCC1(Cl)ONP1C | CC/C(Cl)=P(/C)=[NH+]\[O-] | +121 ± 9
Cl[C@@]12CC[C@@H]1N=N2 | ClC1=NN=CCC1 | -137 ± 2
COC1(F)CSCS1 | C/[O+]=C(\F)CSC[S-] | +306 ± 9
C[C@@]1(N)C=C(O)[C@@H]1Cl | C/C(N)=C\C(O)=C/Cl | -28 ± 2
C[C@@]12C=C[C@]1(C)C2 | CC1=CC=C(C)C1 | -199 ± 1
S=CC1=CCC1 | C=CC(=C)C=S | -25 ± 2
C[C@@H]1C=C(F)[Si@H]1C | C/C=C/C(F)=[SiH]/C | +100 ± 2
CN[C@@]1(C)OPSC[C@@H]1C=S | C/[NH+]=C(\C)OPSC/C=C/[S-] | +88 ± 3
C=C1CSC12NOC2=O | C=C(C[S-])C1=[NH+]OC1=O | +157 ± 9
CC#CN1CSC(O)N(F)O1 | CC#C[N-]CSC(O)[N+](=O)F | -4 ± 9
CSC1(C(=S)Cl)C=CO1 | CS/C(=C/C=O)C(=S)Cl | -109 ± 3
[S+]#C[B-]1=C=N1 | [C-]#[N+]B=C=S | -48 ± 9
COC/C(CO)=C1\CC=NN1 | C=C/N=[NH+]/[C-]=C(/CO)COC | +278 ± 3
CC1C(O)=C1F | C/C=C(\F)[C]O | -18 ± 2
CN1CSN1 | C=[N+](C)N[S-] | +19 ± 2